Computed reactions and their energies (gas phase, electronic energies; products apart; closed-shell steps only; from a machine-learned potential, ±0.6 kcal/mol)

CCC(=[NH:1])[CH:2](N)[CH2:3][OH:4] → CC/C([NH2:1])=[CH:2]\N.[CH2:3]=[O:4] (loss of formaldehyde): broken C2–C3, O4–H5; formed N1–H5; energy change 27.3 kcal/mol

CC[C:1](C(N)C[OH:3])=[NH:2] → CC[C@@:1]1([NH2:2])[C@H](N)C[O:3]1 (rearrangement): broken O3–H4; formed C1–O3, N2–H4; energy change 8.8 kcal/mol

CC[C:1](C(CO)[NH2:3])=[NH:2] → CC[C@:1]1([NH2:2])[C@@H](CO)[NH:3]1 (rearrangement): broken N3–H4; formed C1–N3, N2–H4; energy change 17.5 kcal/mol

CCC(=N)[CH:1](N)[CH2:2][OH:3] → CCC(=N)[C:1](N)=[CH2:2].[OH2:3] (loss of water): broken C1–H4, C2–O3; formed O3–H4; energy change 5.3 kcal/mol

CCC(=N)[CH:1]([NH2:2])[CH2:3]O → CCC(=N)/[CH:1]=[CH:3]/O.[NH3:2] (loss of ammonia): broken C1–N2, C3–H4; formed N2–H4; energy change 12.2 kcal/mol

* * *

CC(C)S[CH:1]([OH:2])[F:3] → CC(C)S[CH:1]=[O:2].[FH:3] (loss of hydrogen fluoride): broken C1–F3, O2–H4; formed F3–H4; energy change 0.5 kcal/mol

CC(C)[S:1][CH:2](F)[OH:3] → CC(C)[SH:1].F[CH:2]=[O:3] (fragmentation): broken S1–C2, O3–H4; formed S1–H4; energy change 5.2 kcal/mol

C[CH:1](C)[S:2][CH:3](O)[F:4] → C[CH:1](C)[F:4].O[CH:3]=[S:2] (fragmentation): broken C1–S2, C3–F4; formed C1–F4; energy change 11.3 kcal/mol

C[CH:1](C)[S:2][CH:3](F)[OH:4] → C[CH:1](C)[OH:4].F[CH:3]=[S:2] (fragmentation): broken C1–S2, C3–O4; formed C1–O4; energy change 24.5 kcal/mol

* * *

CCC(C)=[C:1]=C(C=[O:3])[SH:2] → CC/C(C)=[C:1]1\C(=C\[OH:3])[S:2]1 (rearrangement): broken S2–H4; formed C1–S2, O3–H4; energy change 10.9 kcal/mol

CC([CH2:1]C)=[C:2]=C(S)C=[O:3] → CC1=[C:2](/C(S)=C\[OH:3])[CH:1]1C (rearrangement): broken C1–H4; formed C1–C2, O3–H4; energy change 22.9 kcal/mol

CC[C:1](C)=[C:2]=C(C=O)[SH:3] → CC[CH:1](C)[C:2]1=C(C=O)[S:3]1 (rearrangement): broken S3–H4; formed C1–H4, C2–S3; energy change 18.6 kcal/mol

C[C:3](=C=[C:4](S)C=O)[CH2:2][CH3:1] → C[C:3]#C[CH:4](S)C=O.[CH2:1]=[CH2:2] (loss of ethylene): broken C1–H5, C2–C3; formed C4–H5; energy change 35.0 kcal/mol

* * *

CCC(/C(C=N)=[CH:2]\[BH2:1])=[CH2:3] → CCC1=C(C=N)[CH2:2][BH:1][CH2:3]1 (rearrangement): broken B1–H4; formed B1–C3, C2–H4; energy change -25.7 kcal/mol

CCC(/C(C=[NH:3])=[CH:2]\[BH2:1])=[CH2:4] → CCC1=C2C=[NH+:3][BH2-:1][CH:2]2[CH2:4]1 (rearrangement): formed B1–N3, C2–C4; energy change -3.4 kcal/mol

CC[C:2](/C(C=N)=C\[BH2:1])=[CH2:3] → CC[CH:2]1C(C=N)=C[BH:1][CH2:3]1 (rearrangement): broken B1–H4; formed B1–C3, C2–H4; energy change -28.3 kcal/mol

C=C(CC)/C(C=[NH:3])=[CH:2]\[BH2:1] → C=C(CC)C1=C[NH:3][BH:1][CH2:2]1 (rearrangement): broken B1–H4; formed B1–N3, C2–H4; energy change -55.3 kcal/mol

* * *

CC(/C=C\[C:1]#[N+:2][BH3-:4])=[CH2:3] → CC1=CC=[C:1]([NH:2][BH2:4])[CH2:3]1 (rearrangement): broken B4–H5; formed C1–C3, N2–H5; energy change -43.4 kcal/mol

[BH3-][N+]#C/[CH:1]=C\C(C)=[CH2:2] → [BH3-][N+]#C[CH:1]1C=C(C)[CH2:2]1 (ring closure (ring of 4)): formed C1–C2; energy change 9.6 kcal/mol

C=C(C)/[CH:1]=C\C#[N+][BH3-:2] → C=C(C)[CH2:1]C=C=N[BH2:2] ([1,5] hydrogen shift): broken B2–H3; formed C1–H3; energy change -9.4 kcal/mol

[BH3-][N+:1]#C/C=C\C(C)=[CH2:2] → [BH3-][N+:1]1=C=CC=C(C)[CH2:2]1 (ring closure (ring of 6)): formed N1–C2; energy change 36.8 kcal/mol

[BH3-][N+:2]#C/C=[CH:1]\C(C)=[CH2:3] → [BH3-][NH+:2]=C=C[CH:1]1C(C)=[CH:3]1 (rearrangement): broken C3–H4; formed C1–C3, N2–H4; energy change 55.3 kcal/mol

* * *

CC/C=C(\C)C(=[CH2:1])[S:2][NH:3][NH2:4] → CC/C=C(\C)C([CH3:1])=[S:2].[NH:3]=[NH:4] (fragmentation): broken S2–N3, N4–H5; formed C1–H5; energy change 7.4 kcal/mol

CC/[CH:3]=C(\C)C(SN[NH2:2])=[CH2:1] → CC[CH2:3]/C(C)=C1/SN[NH:2][CH2:1]1 (rearrangement): broken N2–H4; formed C1–N2, C3–H4; energy change -13.3 kcal/mol

* * *

[SiH3]C1([CH2:3][CH2:2][OH:1])CCSC1 → [OH2:1].[SiH3]C1([CH:3]=[CH2:2])CCSC1 (loss of water): broken O1–C2, C3–H4; formed O1–H4; energy change 10.5 kcal/mol

C1CC(C[CH2:2][OH:1])([SiH3:3])CS1 → C1CC(C[CH3:2])([SiH2:3][OH:1])CS1 (rearrangement): broken O1–C2, Si3–H4; formed O1–Si3, C2–H4; energy change -42.4 kcal/mol

[SiH3]C1([CH2:3][CH2:2][OH:1])CCSC1 → [O:1]=[CH2:2].[SiH3]C1([CH3:3])CCSC1 (loss of formaldehyde): broken O1–H4, C2–C3; formed C3–H4; energy change 17.6 kcal/mol

* * *

CSN(C)C[C:2](=[CH2:1])[O:3][F:4] → CSN(C)C[C:2]1([F:4])[CH2:1][O:3]1 (rearrangement): broken O3–F4; formed C1–O3, C2–F4; energy change -69.0 kcal/mol

CSN(C)CC(=[CH2:1])[O:2][F:3] → CSN(C)CC([CH2:1][F:3])=[O:2] ([1,3] shift of a group): broken O2–F3; formed C1–F3; energy change -84.2 kcal/mol